Calculated reactions, lowest barriers found (electronic energies, gas phase; reactants and products apart; closed-shell steps only; machine-learned potential)

reactant: C[C@@H](S)[C@@H](O)C#CC[C@H](N)F
product: C[C@@H](S)[C@@H](O)C#CCC=N.F
barrier: 48.4 ± 0.8 kcal/mol
reaction energy: +16.2 ± 0.8 kcal/mol


reactant: C#[N+][O-].C=CC1=CCC1
product: C1=NOC(C2=CCC2)C1
barrier: 12.2 ± 0.6 kcal/mol
reaction energy: -41.9 ± 0.6 kcal/mol

reactant: C#[N+][O-].C=CC1=CCC1
product: C=C[C@@]12CC[C@@H]1C=NO2
barrier: 13.9 ± 0.6 kcal/mol
reaction energy: -47.4 ± 0.6 kcal/mol

reactant: C#[N+][O-].C=CC1=CCC1
product: C=C[C@@]12C=NO[C@@H]1CC2
barrier: 14.1 ± 0.6 kcal/mol
reaction energy: -46.6 ± 0.6 kcal/mol


reactant: CNC.CS(=O)(=O)C1=CCC1
product: C[NH+](C)C1CCC1=S(C)(=O)[O-]
barrier: 14.8 ± 0.8 kcal/mol
reaction energy: +7.4 ± 0.8 kcal/mol

reactant: CNC.CS(=O)(=O)C1=CCC1
product: CNCC1CCC1=S(C)(=O)O
barrier: 74.1 ± 0.8 kcal/mol
reaction energy: +12.0 ± 0.8 kcal/mol


reactant: N#CCc1ncccc1C(N)=O
product: N#CCc1ncccc1C(=N)O
barrier: 46.7 ± 0.8 kcal/mol
reaction energy: +12.8 ± 0.8 kcal/mol

reactant: N#CCc1ncccc1C(N)=O
product: N#CCc1ccccn1.N=C=O
barrier: 80.5 ± 0.9 kcal/mol
reaction energy: +15.7 ± 0.8 kcal/mol

reactant: N#CCc1ncccc1C(N)=O
product: C=c1nccc/c1=C(\N)OC#N
barrier: 84.2 ± 0.8 kcal/mol
reaction energy: +69.1 ± 0.8 kcal/mol


reactant: C=CC=C.CP(C)C1=CCC1
product: CP(C)[C@@]12CC=CC[C@@H]1CC2
barrier: 23.0 ± 0.8 kcal/mol
reaction energy: -43.9 ± 0.8 kcal/mol


reactant: BC.C1=CCC1
product: CBC1CCC1
barrier: -7.1 ± 0.4 kcal/mol
reaction energy: -37.0 ± 0.4 kcal/mol

reactant: BC.C1=CCC1
product: B[C@@H]1CC[C@@H]1C
barrier: 12.5 ± 0.4 kcal/mol
reaction energy: -27.2 ± 0.4 kcal/mol

reactant: BC.C1=CCC1
product: CBC1=CCC1.[H][H]
barrier: 16.8 ± 0.4 kcal/mol
reaction energy: -4.1 ± 0.4 kcal/mol

reactant: BC.C1=CCC1
product: CBC1C=CC1.[H][H]
barrier: 21.8 ± 0.4 kcal/mol
reaction energy: +1.3 ± 0.4 kcal/mol

reactant: BC.C1=CCC1
product: BC1C=CC1.C
barrier: 30.1 ± 0.4 kcal/mol
reaction energy: -2.8 ± 0.4 kcal/mol


reactant: C1=CCC=C1.C=CC1=CCC1
product: C1=C[C@@H]2C[C@H]1C[C@@H]2C1=CCC1
barrier: 16.9 ± 0.5 kcal/mol
reaction energy: -24.4 ± 0.4 kcal/mol

reactant: C1=CCC=C1.C=CC1=CCC1
product: C=C[C@@]12CC[C@@H]1[C@H]1C=C[C@@H]2C1
barrier: 19.2 ± 0.4 kcal/mol
reaction energy: -28.2 ± 0.4 kcal/mol

reactant: C1=CCC=C1.C=CC1=CCC1
product: C1=C[C@@H]2CC=C3CC[C@H]3[C@@H]2C1
barrier: 21.0 ± 0.4 kcal/mol
reaction energy: -35.8 ± 0.5 kcal/mol

reactant: C1=CCC=C1.C=CC1=CCC1
product: C1=CC(C/C=C2\C=CC2)CC1
barrier: 51.7 ± 2.1 kcal/mol
reaction energy: -16.3 ± 0.4 kcal/mol


reactant: COC(C)(F)C1CC1
product: C=C(OC)C1CC1.F
barrier: 50.4 ± 0.6 kcal/mol
reaction energy: +19.4 ± 0.6 kcal/mol

reactant: COC(C)(F)C1CC1
product: COC(C)=C1CC1.F
barrier: 55.0 ± 0.6 kcal/mol
reaction energy: +28.6 ± 0.6 kcal/mol

reactant: COC(C)(F)C1CC1
product: C=CCC(C)(F)OC
barrier: 72.0 ± 2.1 kcal/mol
reaction energy: -6.0 ± 0.6 kcal/mol

reactant: COC(C)(F)C1CC1
product: CO/C(C)=C/CCF
barrier: 73.2 ± 0.6 kcal/mol
reaction energy: +0.3 ± 0.6 kcal/mol

reactant: COC(C)(F)C1CC1
product: C=C(F)C1CC1.CO
barrier: 74.5 ± 0.6 kcal/mol
reaction energy: +25.7 ± 0.6 kcal/mol

reactant: COC(C)(F)C1CC1
product: C=C(C)C(C)(F)OC
barrier: 76.0 ± 2.1 kcal/mol
reaction energy: -7.8 ± 0.6 kcal/mol

reactant: COC(C)(F)C1CC1
product: CC(F)=C1CC1.CO
barrier: 82.7 ± 0.6 kcal/mol
reaction energy: +35.8 ± 0.6 kcal/mol

reactant: COC(C)(F)C1CC1
product: COCC/C=C(\C)F
barrier: 85.5 ± 0.6 kcal/mol
reaction energy: +3.1 ± 0.6 kcal/mol


reactant: CC1=C(OCN)C(C)O1
product: C/C=C(\OCN)C(C)=O
barrier: 27.9 ± 0.6 kcal/mol
reaction energy: -28.4 ± 0.6 kcal/mol

reactant: CC1=C(OCN)C(C)O1
product: C=C=C(OCN)C(C)O
barrier: 79.3 ± 0.7 kcal/mol
reaction energy: +4.3 ± 0.6 kcal/mol


reactant: N#CCc1cccnc1C(F)(F)F
product: F.N#C/C=c1\cccnc1=C(F)F
barrier: 73.8 ± 0.9 kcal/mol
reaction energy: +45.9 ± 0.9 kcal/mol


reactant: CSC1=C(C)O[BH2-][S+]=C1
product: CSC1=CSBOC1C
barrier: 20.7 ± 0.7 kcal/mol
reaction energy: -24.6 ± 0.6 kcal/mol

reactant: CSC1=C(C)O[BH2-][S+]=C1
product: C=C1O[BH2-][SH+]C=C1SC
barrier: 54.5 ± 0.7 kcal/mol
reaction energy: +24.1 ± 0.6 kcal/mol

reactant: CSC1=C(C)O[BH2-][S+]=C1
product: C.C=C1O[BH2-][S+]=CC1=S
barrier: 75.7 ± 2.1 kcal/mol
reaction energy: +37.7 ± 0.6 kcal/mol


reactant: FC(F)C1=CCC1.c1ccncc1
product: FC(F)[C@@]12CC[C@@H]1[C@@H]1C=C[C@H]2C=N1
barrier: 26.0 ± 0.9 kcal/mol
reaction energy: -13.0 ± 0.9 kcal/mol

reactant: FC(F)C1=CCC1.c1ccncc1
product: FC(F)[C@@]12CC[C@@H]1[C@H]1C=C[C@@H]2C=N1
barrier: 26.6 ± 0.9 kcal/mol
reaction energy: -13.4 ± 0.9 kcal/mol

reactant: FC(F)C1=CCC1.c1ccncc1
product: FC(F)[C@@]12CC[C@@H]1C1C=CN2C=C1
barrier: 40.0 ± 0.9 kcal/mol
reaction energy: +6.8 ± 0.9 kcal/mol

reactant: FC(F)C1=CCC1.c1ccncc1
product: FC(F)[C@@]1([C@H]2C=NC=CC2)C=CC1
barrier: 49.0 ± 1.0 kcal/mol
reaction energy: +8.5 ± 0.9 kcal/mol

reactant: FC(F)C1=CCC1.c1ccncc1
product: FC(F)C1=CC[C@@H]1[C@@H]1C=NC=CC1
barrier: 50.2 ± 0.9 kcal/mol
reaction energy: +8.3 ± 0.9 kcal/mol

reactant: FC(F)C1=CCC1.c1ccncc1
product: FC(F)C1=C(C2C=CCN=C2)CC1
barrier: 54.8 ± 0.9 kcal/mol
reaction energy: +7.0 ± 0.9 kcal/mol

reactant: FC(F)C1=CCC1.c1ccncc1
product: FC(F)=C1CC[C@@H]1[C@@H]1C=NC=CC1
barrier: 58.3 ± 0.9 kcal/mol
reaction energy: +11.4 ± 0.9 kcal/mol

reactant: FC(F)C1=CCC1.c1ccncc1
product: FC(F)(C1=CCC1)C1C=CCC=N1
barrier: 71.3 ± 0.9 kcal/mol
reaction energy: +5.4 ± 0.9 kcal/mol

reactant: FC(F)C1=CCC1.c1ccncc1
product: FC(F)(C1=CCC1)C1C=CCN=C1
barrier: 74.1 ± 1.0 kcal/mol
reaction energy: +6.1 ± 0.9 kcal/mol

reactant: FC(F)C1=CCC1.c1ccncc1
product: FC(F)C1=CC[C@@H]1[C@@H]1C=CCN=C1
barrier: 76.0 ± 0.9 kcal/mol
reaction energy: +8.4 ± 0.9 kcal/mol